Computed reactions, easiest found (electronic energies, gas phase; reactants and products apart; machine-learned potential, ±4 kJ/mol)

CBC.NCCS(=O)(=O)Cl
  CB(C)Cl.NCC[SH](=O)=O   Ea = 83 kJ/mol, reaction energy -119 kJ/mol
  C[BH-](Cl)[O+]=S(C)(=O)CCN   Ea = 176 kJ/mol, reaction energy -151 kJ/mol
C#C[S+]1[BH2-]C1P.C=C1N=CC(Cl)=N1
  PC1[BH2-][S+]1C1=CC2(Cl)C=NC(=N2)C1   Ea = 143 kJ/mol, reaction energy -10 kJ/mol
  C#C[S+]1[BH2-]C1PCC1N=CC(Cl)=N1   Ea = 193 kJ/mol, reaction energy -93 kJ/mol